Computed reactions, easiest found (electronic energies, gas phase; ±9 kJ/mol)

From C=CN=C=C=C=C=O
→ [O-]C#CC1=C=[N+]=CC1: barrier 160 kJ/mol, energy change +119 kJ/mol
→ O=C=C1C#CN=CC1: barrier 187 kJ/mol, energy change +55 kJ/mol
→ C=C=[N+]=C=CC#C[O-]: barrier 223 kJ/mol, energy change +104 kJ/mol
→ C=C1N=C1C#CC=O: barrier 316 kJ/mol, energy change +53 kJ/mol